Calculated reactions and barriers (gas phase, electronic energies; reactants and products apart; closed-shell steps only; machine-learned potential)

reactant: N[C:4]([C:2](F)(N=[CH2:1])[F:3])=[S:5]
product: N[C:4]1([F:3])[C:2](F)=N[CH2:1][S:5]1
bonds: broken C2-F3; formed C1-S5, F3-C4
reaction energy: -2.8 ± 0.6 kcal/mol
barrier: 26.3 ± 0.6 kcal/mol

reactant: C=NC(F)(F)C([NH2:1])=[S:2]
product: C=NC(F)(F)C(=[NH:1])[SH:2]
bonds: broken N1-H3; formed S2-H3
reaction energy: 12.3 ± 0.6 kcal/mol
barrier: 41.7 ± 0.6 kcal/mol

reactant: NC(=S)[C:2](F)(N=[CH2:1])[F:3]
product: NC(=S)/[C:2](F)=N\[CH2:1][F:3]
bonds: broken C2-F3; formed C1-F3
reaction energy: 4.2 ± 0.6 kcal/mol
barrier: 57.6 ± 0.6 kcal/mol

reactant: NC([C:3](F)(F)[N:2]=[CH2:1])=[S:4]
product: NC(=[C:3](F)F)[SH:4].[CH:1]#[N:2]
bonds: broken C1-H5, N2-C3; formed S4-H5
reaction energy: 30.4 ± 0.6 kcal/mol
barrier: 58.4 ± 0.6 kcal/mol

reactant: F[C:2](F)(N=[CH2:1])[C:3](=S)[NH2:4]
product: F[C:2](F)=N[CH3:1].S=[C:3]=[NH:4]
bonds: broken C2-C3, N4-H5; formed C1-H5
reaction energy: 12.3 ± 0.6 kcal/mol
barrier: 63.5 ± 0.6 kcal/mol

reactant: N[C:2](C(F)(F)N=[CH2:1])=[S:3]
product: N[CH:2]1C(F)(F)N=[CH:1][S:3]1
bonds: broken C1-H4; formed C1-S3, C2-H4
reaction energy: -9.2 ± 0.6 kcal/mol
barrier: 77.6 ± 0.6 kcal/mol

* * *

reactant: C[C:1]1([CH3:2])NCC(NN)C[O:3]1
product: C[C:1](NCC(C[OH:3])NN)=[CH2:2]
bonds: broken C1-O3, C2-H4; formed O3-H4
reaction energy: 12.5 ± 0.7 kcal/mol
barrier: 55.4 ± 0.7 kcal/mol

reactant: C[C:1]1(C)[NH:2]CC(NN)C[O:3]1
product: C[C:1](C)=[N:2]CC(C[OH:3])NN
bonds: broken C1-O3, N2-H4; formed O3-H4
reaction energy: 8.2 ± 0.7 kcal/mol
barrier: 56.1 ± 0.7 kcal/mol

reactant: CC1(C)OC[CH:2](NN)C[NH:1]1
product: CC1(C)OC[C-:2](NN)C[NH2+:1]1
bonds: broken C2-H3; formed N1-H3
reaction energy: 73.5 ± 0.7 kcal/mol
barrier: 78.1 ± 0.7 kcal/mol

reactant: C[C:2]1([CH3:1])OCC(NN)C[NH:3]1
product: C[C:2]1=[N:3]CC(NN)CO1.[CH4:1]
bonds: broken C1-C2, N3-H4; formed C1-H4
reaction energy: 6.3 ± 0.7 kcal/mol
barrier: 89.3 ± 0.7 kcal/mol

reactant: CC1(C)N[CH2:1][CH:2]([NH:3]N)CO1
product: CC(C)(N[CH3:1])OC/[CH:2]=[N:3]/N
bonds: broken C1-C2, N3-H4; formed C1-H4
reaction energy: 12.4 ± 0.7 kcal/mol
barrier: 99.2 ± 0.7 kcal/mol

* * *

reactant: CC(=[CH2:3])[O:4][F:5].O=NSC([CH3:1])=[NH:2]
product: CC([CH2:3][NH:2]C(SN=O)=[CH2:1])=[O:4].[FH:5]
bonds: broken C1-H6, O4-F5; formed N2-C3, H6-F5
reaction energy: -89.5 ± 0.8 kcal/mol
barrier: 3.9 ± 0.8 kcal/mol

reactant: CC(=[CH2:4])[O:5][F:6].CC(=[NH:1])[S:2][N:3]=O
product: CC([NH:1][CH2:4]C(C)=[O:5])=[S:2].O=[N:3][F:6]
bonds: broken S2-N3, O5-F6; formed N1-C4, N3-F6
reaction energy: -88.9 ± 0.8 kcal/mol
barrier: 5.5 ± 0.8 kcal/mol

* * *

reactant: O[C@H]1[CH2:1][O:2]C2=[C:3]1[C@H](Cl)OB2
product: O[C@H]1[CH2:1][C@@:3]12C(=[O:2])BO[C@H]2Cl
bonds: broken C1-O2; formed C1-C3
reaction energy: 7.2 ± 0.7 kcal/mol
barrier: 56.7 ± 0.7 kcal/mol

reactant: O[C@@H:1]1C2=C(BO[C@H]2Cl)[O:3][CH2:2]1
product: O/[C:1](=C1/C(=[O:3])BOC1Cl)[CH3:2]
bonds: broken C1-H4, C2-O3; formed C2-H4
reaction energy: -9.9 ± 0.7 kcal/mol
barrier: 58.8 ± 0.7 kcal/mol

reactant: O[C@H]1[CH2:1]OC2=[C:2]1[C@H](Cl)OB2
product: O[C@H]1[CH:1]=[O+]C2=[BH-]O[C@@H](Cl)[C@@H:2]21
bonds: broken C1-H3; formed C2-H3
reaction energy: 47.1 ± 2.1 kcal/mol
barrier: 70.1 ± 0.7 kcal/mol

reactant: Cl[C@@H]1OB[C:2]2=[C:3]1[C@@H]([OH:1])CO2
product: Cl[C@@H]1OB[C@H:2]2OC[C@@H]3[O:1][C@@:3]132
bonds: broken O1-H4; formed O1-C3, C2-H4
reaction energy: 20.7 ± 0.7 kcal/mol
barrier: 84.4 ± 0.7 kcal/mol

* * *

reactant: NN[CH:3](C#[C:4]CCO)[O:2][CH3:1]
product: NN[CH:3]=C=[CH:4]CCO.[CH2:1]=[O:2]
bonds: broken C1-H5, O2-C3; formed C4-H5
reaction energy: 14.7 ± 0.7 kcal/mol
barrier: 44.1 ± 0.7 kcal/mol

reactant: COC(NN)[C:1]#C[CH2:2][CH2:3][OH:4]
product: COC(NN)[CH:1]=C=[CH2:2].[CH2:3]=[O:4]
bonds: broken C2-C3, O4-H5; formed C1-H5
reaction energy: 19.0 ± 0.7 kcal/mol
barrier: 45.5 ± 0.7 kcal/mol

reactant: C[O:1][CH:2](C#C[CH2:3]CO)NN
product: C[OH:1].NN[CH:2]=C=C=[CH:3]CO
bonds: broken O1-C2, C3-H4; formed O1-H4
reaction energy: 21.9 ± 0.7 kcal/mol
barrier: 67.3 ± 0.7 kcal/mol

reactant: COC(NN)[C:1]#[C:2]CC[OH:3]
product: COC(NN)/[CH:1]=[C:2]1\CC[O:3]1
bonds: broken O3-H4; formed C1-H4, C2-O3
reaction energy: -7.6 ± 0.7 kcal/mol
barrier: 80.6 ± 0.8 kcal/mol

* * *

reactant: C[C@@H]1[C@@](C=S)(N=C=O)[O:3][CH2:2][NH:1]1
product: C[C@H]([C@@](C=S)(N=C=O)[OH:3])[N:1]=[CH2:2]
bonds: broken N1-H4, C2-O3; formed O3-H4
reaction energy: 7.1 ± 0.8 kcal/mol
barrier: 49.2 ± 0.8 kcal/mol

reactant: C[C@H]1NCO[C@:1]1([CH:2]=S)[N:3]=C=[O:4]
product: C(#[N:3])[OH:4].CC1NCO[C:1]1=[C:2]=S
bonds: broken C1-N3, C2-H5; formed O4-H5
reaction energy: 49.8 ± 0.8 kcal/mol
barrier: 53.2 ± 0.8 kcal/mol

reactant: C[C@@H]1[C@](N=C=O)([CH:2]=[S:3])OC[NH:1]1
product: C[C@@H]1[C@@]2(N=C=O)OC[N:1]1[C@H:2]2[SH:3]
bonds: broken N1-H4; formed N1-C2, S3-H4
reaction energy: 27.2 ± 0.8 kcal/mol
barrier: 65.7 ± 0.8 kcal/mol

reactant: C[C@H]1NC[O:1][C@@:2]1(N=[C:5]=O)[CH:3]=[S:4]
product: CC(NC[OH:1])[C:2]1=N[C:5](=O)[S:4][C:3]1
bonds: broken O1-C2, C3-H6; formed O1-H6, S4-C5
reaction energy: 45.8 ± 0.8 kcal/mol
barrier: 70.1 ± 0.8 kcal/mol